Computed barriers and reaction energies (electronic energies, gas phase; from a machine-learned potential, ±0.6 kcal/mol)

CC(C)[C:1]12[C:2](=O)[N:3]1[CH2:4]2>>CC(C)[C:1]([N:3]=[C:2]=O)=[CH2:4]
broken C1–C2, N3–C4
barrier 29.0 kcal/mol; energy change -44.9 kcal/mol

CC(C)[C:1]12[C:2](=O)[N:3]1[CH2:4]2>>CC(C)[C:1](=[C:2]=O)[N:3]=[CH2:4]
broken C1–C4, C2–N3
barrier 45.5 kcal/mol; energy change -12.5 kcal/mol

C[CH:1](C)[C:2]12C[N:4]1C2=[O:3]>>C[C:1](C)=[C:2]1C[N:4]=C1[OH:3]
broken C1–H5, C2–N4; formed O3–H5
barrier 63.7 kcal/mol; energy change -20.1 kcal/mol

CC(C)[C:1]12[C:2](=O)[N:3]1[CH2:4]2>>CC(C)[C:1]1=[CH:4][C:2](=O)[NH:3]1
broken C1–C2, N3–C4, C4–H5; formed C2–C4, N3–H5
barrier 74.2 kcal/mol; energy change -22.7 kcal/mol

CC(C)C12N([C:1]1=[O:2])[CH2:3]2>>CC(C)[C@]12N3[C@@:1]1([OH:2])[C@@H:3]32
broken C3–H4; formed C1–C3, O2–H4
barrier 112.8 kcal/mol; energy change +59.4 kcal/mol